Addition: 15 computed examples (gas phase, no zero-point energy; relative to separate molecules; closed-shell steps only; machine-learned potential, ±4 kJ/mol)

barrier, reaction energy in kJ/mol
C=C(C#N)OC.NC(=O)CC=S | C=C(OC)C(=N)OC(=N)CC=S | 127 | 18
COOC(C)=S.OCCC(F)S | COO[C@](C)(S)OCC[C@H](F)S | 133 | -27
CC(S)(Cl)CN.COC(=O)CP | CO[C@](O)(CP)S[C@](C)(Cl)CN | 175 | 61
CC#CNCS.F/C(Cl)=C1\CP1 | C/C=C(\NCS)C(F)(Cl)C1=PC1 | 95 | -167
C#CCNOC.O=C=C(S)C=O | CONC/C=C/C(=O)C(=S)C=O | 93 | -151
C/C(N)=C(\O)S.CSSC(C)=S | CSS[C@H](C)S[C@](C)(N)C(O)=S | 43 | -112
ClCC1=CCO1.O=C=C1CP1 | O=C([C@H]1CP1)[C@@H]1CO/C1=C\Cl | 104 | -175
C#CC(Cl)CC.FC1=CCOC1 | CCC(Cl)=C=C[C@H]1COC[C@@H]1F | 139 | -130
COC(C)C=O.O=C1[C@H]2[C@@H](S)[C@@H]12 | CO[C@H](C)[C@@H](O)OC1=C2[C@@H]1[C@H]2S | 155 | 92
CC(=N)SP.N=CC(Br)CO | CC(=N)SPNCC(Br)CO | 244 | -126
Cc1[nH+][c-]co1.[SiH3]CC=S | C[C@H]1N[C][C@H]([SiH2]CC=S)O1 | 87 | -100
CC(=N)SP.N=CC(Br)CO | C[C@](N)(/N=C\[C@H](Br)CO)SP | 203 | -36
CCn1[nH]nnc1=O.OC1=CN=NC1 | O=c1nn[nH]n1CCC1(O)C=NNC1 | 207 | -107
CC(=N)SP.N=CC(Br)CO | CC(=N)SP[C@H](N)[C@H](Br)CO | 133 | -105
O=C=CC=S.O[C@H]1O[C@@H]1Cl | O/C(=C\C=S)O[C@H]1O[C@@H]1Cl | 152 | -91